[1,3] shift of a group: 10 computed examples (electronic energies, gas phase; closed-shell steps only; from a machine-learned potential)

barrier, reaction energy in kcal/mol
CC(C)(C)/C=C/C1CO1 | CC(C)(C)C1C=COC1 | 56.1 ± 0.4 | -22.2 ± 0.4
C=C1OC1(C)CC(C)C | CC(C)CC1(C)CC1=O | 28.9 ± 2.0 | -5.1 ± 0.4
CC(F)(C#CO)[SiH2]CO | CC(=C=C(O)F)[SiH2]CO | 52.7 ± 0.6 | -11.9 ± 0.6
C=CSC | CCC=S | 69.9 ± 2.0 | -2.1 ± 0.3
C[C@@H](O)[C@H](O)C#CO | CC(O)C=C=C(O)O | 60.7 ± 0.3 | -10.3 ± 0.3
C=COP(=O)(OC)OC | COP(=O)(CC=O)OC | 62.1 ± 0.7 | +5.6 ± 0.6
CC[SiH2]OC#CCl | CC[SiH2]C(Cl)=C=O | 38.2 ± 0.5 | -16.1 ± 0.5
F[C@@]1(Cl)C=C[C@@H]2C[C@@H]2S1 | F[C@]1(Cl)S[C@@H]2C=C[C@H]1C2 | 49.3 ± 2.1 | -17.6 ± 0.6
CC1=C(N)C(C)CN1 | CC(=N)[C@@]1(N)C[C@H]1C | 61.8 ± 2.1 | +14.4 ± 0.6
C=COC(C)=O | CC(=O)CC=O | 52.7 ± 0.3 | +1.7 ± 0.3